Isomers by computed energy, kcal/mol (electronic energies, gas phase; best shapes found; machine-learned potential, ±0.6 kcal/mol)

O=C=Nc1ncon1  0
N#Cn1ocnc1=O  29
N#COc1ncon1  34

C/N=C(/CN/C=N/C#N)SC  0
C/N=C(\CN/C=N/C#N)SC  4
C/N=C(\C/N=C\N=C=N)SC  19
C/N=C(/C/N=C\N=C=N)SC  20
C=NC(C/N=C\N=C=N)SC  25
CSC1CN=CN(C#N)N1C  29

CC/C=C1C(O)=C\1C#N  0
CCC#CC(O)=C=C=N  8
CC/C=C1/C(=O)C1=C=N  8
N=C=CC(O)=C=C1CC1  18
CC/C=C1/OC1=C=C=N  28
CCC1=C=C(O)C#CN1  30

CC(C)CC(N)C#N  0
C[C@H]1CC(=N)[C@H](N)C1  0
C[C@H]1C=C(N)[C@H](N)C1  1
CC(C)CC(=N)C=N  10
C[C@@H]1C[C@H]2N[C@@]2(N)C1  14